Substituent effects on [R]CC(=O)SC with methyl vinyl ether (addition), computed (electronic energies, gas phase; relative to separate molecules; closed-shell steps only; lowest routes found; ±0.8 kcal/mol)

R = 2-hydroxyethyl: C=COC.CSC(=O)CCCO → COCCCSC(=O)CCCO

barrier, reaction energy (kcal/mol)
R = fluoro, 91, -18
R = methylsulfinyl, 94, -21
R = dimethylphosphino, 95, -19
R = methoxy, 97, -18
R = 2-hydroxyethyl, 97, -20